Calculated reactions (gas phase, electronic energies; relative to separate molecules; closed-shell steps only; machine-learned potential)

C=C(P)CO.CC(N)(O)N=O
- C[C@](N)(N=O)O[C@](C)(P)CO: Ea = 45.7 ± 0.8 kcal/mol
- C[C@@](N)(N=O)OC[C@@H](P)CO: Ea = 57.0 ± 0.8 kcal/mol

C=NOC(C)(Cl)CN
- C=NO/C(C)=C\N.Cl: Ea = 35.4 ± 0.6 kcal/mol
- C#N.CC(O)(Cl)CN: Ea = 53.6 ± 0.6 kcal/mol
- CC1(Cl)CNCNO1: Ea = 53.7 ± 0.6 kcal/mol
- C/C(Cl)=C\N.CN=O: Ea = 61.5 ± 2.1 kcal/mol
- C=C(Cl)CN.CN=O: Ea = 64.1 ± 0.6 kcal/mol
- CN1NCC(C)(Cl)O1: Ea = 81.0 ± 2.1 kcal/mol
- C=N.C=NOC(C)Cl: Ea = 109.9 ± 0.6 kcal/mol

CON(C)C1N(C)C12CC2
- C=NC1(CN(C)OC)CC1: Ea = 49.5 ± 0.7 kcal/mol
- C=NC1N(C)C12CC2.CO: Ea = 56.2 ± 0.8 kcal/mol
- C/C=C1\C(N(C)OC)N1C: Ea = 76.0 ± 0.7 kcal/mol
- CNC(C1=CC1)N(C)OC: Ea = 83.9 ± 0.7 kcal/mol
- CO/N=C/C1(N(C)C)CC1: Ea = 86.5 ± 0.7 kcal/mol